Calculated reactions (gas phase, no zero-point energy; reactants and products apart)

CC/C(=C/C=[C:2](\C)NO)[OH:1] → CCC(/C=C\[CH:2](C)NO)=[O:1] ([1,5] hydrogen shift): broken O1–H3; formed C2–H3; barrier 31.3 ± 0.7 kcal/mol, reaction energy -3.8 ± 0.7 kcal/mol

CC/[C:1](O)=C/C=C(/NO)[CH3:2] → CC[CH:1](O)/C=C\C(NO)=[CH2:2] ([1,5] hydrogen shift): broken C2–H3; formed C1–H3; barrier 50.5 ± 0.7 kcal/mol, reaction energy 9.7 ± 0.7 kcal/mol

CC/[C:1](O)=C/C=[C:2](\C)NO → CC[C@@:1]1(O)C=C[C@:2]1(C)NO (ring closure (ring of 4)): formed C1–C2; barrier 52.7 ± 0.7 kcal/mol, reaction energy 13.8 ± 0.7 kcal/mol

---

C/C=C(C)/[C:1](=N/[OH:3])[Br:2] → C/C=C(\C)[C:1]#[N+][O-:3].[BrH:2] (loss of hydrogen bromide): broken C1–Br2, O3–H4; formed Br2–H4; barrier 31.8 ± 0.6 kcal/mol, reaction energy 27.2 ± 0.6 kcal/mol

CC(/C(Br)=[N:2]/O)=[CH:1]\C → CC1=C(Br)[N:2](O)[CH:1]1C (ring closure (ring of 4)): formed C1–N2; barrier 44.1 ± 0.6 kcal/mol, reaction energy 21.7 ± 0.6 kcal/mol

CC(=C\[CH3:1])/C(Br)=[N:2]/O → C/C(C=[CH2:1])=C(\Br)[NH:2]O ([1,5] hydrogen shift): broken C1–H3; formed N2–H3; barrier 72.8 ± 0.6 kcal/mol, reaction energy 16.0 ± 0.6 kcal/mol

CC(/C(Br)=N/[OH:2])=[CH:1]\C → C/C(=C(/Br)N=[O:2])[CH2:1]C ([1,5] hydrogen shift): broken O2–H3; formed C1–H3; barrier 90.9 ± 0.6 kcal/mol, reaction energy 16.7 ± 0.6 kcal/mol

---

CNP[C:1](C)=[O:2].O=[C:3]1C(=[O:5])N[BH:4]1 → CNP[C:1]1(C)[O:2][BH:4]NC(=[C:3]=O)[O:5]1 (two become one): broken C3–B4; formed C1–O5, O2–B4; barrier 18.9 ± 0.9 kcal/mol, reaction energy -25.4 ± 0.8 kcal/mol

CNP[C:1](C)=[O:2].O=C1B[NH:3]C1=O → CNP[C:1](C)([OH:2])[N:3]1BC(=O)C1=O (addition): broken N3–H4; formed C1–N3, O2–H4; barrier 48.0 ± 0.9 kcal/mol, reaction energy -11.5 ± 0.9 kcal/mol

---

C[C:1](F)=[O:2].C[S+:4]([CH2-:3])[CH3:5] → C[C:1](F)([O:2][CH2:3][S:4]C)[CH3:5] (two become one): broken S4–C5; formed C1–C5, O2–C3; barrier 45.0 ± 0.6 kcal/mol, reaction energy -48.5 ± 0.6 kcal/mol

---

CC1(C)[C@H](Br)CO[C@@H:1](C)[N:2]1[F:3] → CC1(C)C(Br)CO[C:1](C)=[N:2]1.[FH:3] (loss of hydrogen fluoride): broken C1–H4, N2–F3; formed F3–H4; barrier 50.9 ± 0.8 kcal/mol, reaction energy -44.2 ± 0.8 kcal/mol

---

C[C@@]1(N)SC[O:3][C@:1]1(C)[OH:2] → CC(N)(SC[OH:3])[C:1](C)=[O:2] (rearrangement): broken C1–O3, O2–H4; formed O3–H4; barrier 45.2 ± 0.6 kcal/mol, reaction energy 4.8 ± 0.6 kcal/mol

C[C@]1(O)OC[S:1][C@@:2]1(C)[NH2:3] → CC(O)(OC[SH:1])[C:2](C)=[NH:3] (rearrangement): broken S1–C2, N3–H4; formed S1–H4; barrier 48.6 ± 0.6 kcal/mol, reaction energy 13.7 ± 0.7 kcal/mol

C[C@@]1(N)SC[O:3][C@@:2]1(O)[CH3:1] → CC(N)(SC[OH:3])[C:2](O)=[CH2:1] (rearrangement): broken C1–H4, C2–O3; formed O3–H4; barrier 65.8 ± 0.6 kcal/mol, reaction energy 18.6 ± 0.6 kcal/mol

C[C@]1(O)OCS[C@@:1]1([CH3:2])[NH2:3] → CC1(O)OCS[C:1]1=[CH2:2].[NH3:3] (loss of ammonia): broken C1–N3, C2–H4; formed N3–H4; barrier 75.3 ± 0.6 kcal/mol, reaction energy 19.9 ± 0.6 kcal/mol

C[C@:1]1([OH:2])OCS[C@@:3]1(C)N → C[C:1](OCS[CH:3](C)N)=[O:2] (rearrangement): broken C1–C3, O2–H4; formed C3–H4; barrier 76.4 ± 0.6 kcal/mol, reaction energy -4.5 ± 0.7 kcal/mol

C[C@@]1(N)SCO[C@:2]1([CH3:1])[OH:3] → CC1(N)SCO[C:2]1=[CH2:1].[OH2:3] (loss of water): broken C1–H4, C2–O3; formed O3–H4; barrier 81.6 ± 0.6 kcal/mol, reaction energy 22.4 ± 0.6 kcal/mol

---

CC/C([OH:1])=[C:2]1\CCB[SiH2]1 → CCC(=[O:1])[CH:2]1CCB[SiH2]1 ([1,3] hydrogen shift): broken O1–H3; formed C2–H3; barrier 51.1 ± 0.6 kcal/mol, reaction energy -11.9 ± 0.6 kcal/mol

O/C(=C1\[SiH2]BC[CH2:3]1)[CH2:2][CH3:1] → OC(C1=[CH:3]CB[SiH2]1)=[CH2:2].[CH4:1] (loss of methane): broken C1–C2, C3–H4; formed C1–H4; barrier 81.4 ± 2.1 kcal/mol, reaction energy 15.6 ± 0.6 kcal/mol

C[CH2:1]/[C:2](=C1\CCB[SiH2]1)[OH:3] → B1CCC(=[C:2]=[O:3])[SiH2]1.C[CH3:1] (loss of ethane): broken C1–C2, O3–H4; formed C1–H4; barrier 87.4 ± 0.6 kcal/mol, reaction energy 12.8 ± 0.6 kcal/mol

---

C1=N[CH:1]2COC1=C[CH2:2]2 → C1=C(C=[CH2:2])OC[CH:1]=N1 (ring opening): broken C1–C2; barrier 15.7 ± 0.6 kcal/mol, reaction energy -46.2 ± 0.6 kcal/mol

C1=N[CH:1]2CC=[C:2]1[O:3][CH2:4]2 → C1=[C:2]=CN=[CH:1]C1.[O:3]=[CH2:4] (retro-[4+2] cycloaddition): broken C1–C4, C2–O3; barrier 45.8 ± 2.1 kcal/mol, reaction energy 16.2 ± 0.6 kcal/mol

C1=C2C=[N:1]C(CO2)[CH2:2]1 → C1=C2C=[CH:2]C(CO2)[NH:1]1 ([1,5] hydrogen shift): broken C2–H3; formed N1–H3; barrier 64.5 ± 0.6 kcal/mol, reaction energy 8.1 ± 0.6 kcal/mol